Loss of formic acid: 5 computed examples (electronic energies, gas phase; products apart, ions in contact; closed-shell steps only; ±0.02 eV)

(barrier, reaction energy; eV)
CS(=O)(=O)CO[O-] | CS(=O)[O-].O=CO | 1.06 | -4.19
CS(=O)CO[O-] | CS[O-].O=CO | 1.33 | -3.92
O=[N+]([O-])CO[O-] | O=CO.O=N[O-] | 2.67 | -4.77
[O-]OCOC(F)(F)F | O=CO.[O-]C(F)(F)F | 2.91 | -5.43
C/C(C#CF)=C\C(O)O | C=C(C)C#CF.O=CO | 3.26 | -0.01